Computed reactions, easiest found (gas phase, no zero-point energy; relative to separate molecules; machine-learned potential, ±4 kJ/mol)

CS(=O)c1ccccn1.F

| product | reaction energy (kJ/mol) | barrier (kJ/mol) | kind |
|---|---|---|---|
| CS(=O)C1=CC=CC(F)N1 | 38 | 145 | addition |
| CS(=O)C1=CC(F)CC=N1 | 80 | 257 | addition |
| CS(=O)C1(F)CC=CC=N1 | 67 | 265 | addition |
| CS(=O)C1=CCC(F)C=N1 | 88 | 285 | addition |


F.c1ccc(-c2cccs2)nc1

| product | reaction energy (kJ/mol) | barrier (kJ/mol) | kind |
|---|---|---|---|
| FC1C=CC=C(c2cccs2)N1 | 44 | 140 | addition |
| FC1C=C(c2ccccn2)SC1 | 31 | 220 | addition |
| F[C@@H]1C=CS[C@H]1c1ccccn1 | 48 | 237 | addition |
| FC1C=C(c2cccs2)N=CC1 | 82 | 251 | addition |
| FC1(c2cccs2)C=CCC=N1 | 96 | 254 | addition |
| F[C@@H]1C=CC=N[C@H]1c1cccs1 | 112 | 303 | addition |
| F[C@@H]1C=C[C@@H](c2cccs2)N=C1 | 120 | 320 | addition |